Calculated reactions, lowest barriers found (gas phase, no zero-point energy; reactants and products apart; closed-shell steps only; machine-learned potential)

reaction, barrier, reaction energy (kcal/mol)
C=C(C)C(C)(C)/N=C\N -> CC1(C)N(C=N)C1(C)C | 43 ± 1 | 11 ± 1
C=C(C)C(C)(C)/N=C\N -> C=CC.CC(C)=NC=N | 59 ± 1 | 22 ± 1
C=C(C)C(C)(C)/N=C\N -> C.C=C(C)/C(C)=N/C=N | 65 ± 1 | 16 ± 1
C=C(C)C(C)(C)/N=C\N -> C=C=C.CC(C)=NCN | 85 ± 1 | 44 ± 1
C[C@@H](Cl)[Si@@H](C)ON -> C[C@@H](Cl)[Si@@](C)(N)O | 50 ± 1 | -76 ± 1
C[C@@H](Cl)[Si@@H](C)ON -> CC(Cl)[Si-](C)O[NH3+] | 61 ± 1 | 59 ± 1
C[C@@H](Cl)[Si@@H](C)ON -> C[SiH2]C(C)Cl.N=O | 83 ± 1 | 63 ± 2
C=CC(C)/C([SiH3])=C/OC -> CO[C@@H]1C[C@@H]2[C@H](C)[C@@]21[SiH3] | 53 ± 1 | 10 ± 1
C=CC(C)/C([SiH3])=C/OC -> CO/C=C(\[SiH3])C1(C)CC1 | 72 ± 2 | 4 ± 1
C=CC(C)/C([SiH3])=C/OC -> C#C.C/C=C(\[SiH3])COC | 74 ± 1 | 42 ± 1
C=CC(C)/C([SiH3])=C/OC -> CO/C=C1\[SiH2]CCC1C | 89 ± 1 | -25 ± 1
CC[C@@]1(C)CC[C@@H](OC)C1=N -> C=O.CCC1(C)CCC=C1N | 52 ± 1 | 13 ± 1
CC[C@@]1(C)CC[C@@H](OC)C1=N -> C=C(OC)C(=N)C(C)(C)CC | 96 ± 2 | 15 ± 1
OC1=C2CCB12 -> C=BC(O)=C=C | 20 ± 1 | -9 ± 1
OC1=C2CCB12 -> [O+]#C[B-]1=CCC1 | 38 ± 1 | -40 ± 1
OC1=C2CCB12 -> O=C=C1BCC1 | 48 ± 1 | -50 ± 1
CN1C2CN21.POCCCS -> CNC1CN1POCCCS | 39 ± 2 | -66 ± 1
CC(CBr)(CSN)C(N)(N)F -> CC(CBr)(CSN)C(=N)N.F | 25 ± 1 | 8 ± 1
CC(CBr)(CSN)C(N)(N)F -> CC(C=S)(CBr)C(N)(N)F.N | 58 ± 1 | 10 ± 1
C=NCB(C)C#CC -> C=NCC(C)=C=BC | 37 ± 1 | 25 ± 1
C=NCB(C)C#CC -> CB1C2=C(C)CNC12 | 91 ± 1 | 23 ± 1
C/C(O)=N\OC(Cl)CN -> CC(=O)NOC(Cl)CN | 39 ± 1 | -4 ± 1
C/C(O)=N\OC(Cl)CN -> CC(O)N=O.N/C=C/Cl | 71 ± 1 | 39 ± 1
C/C(O)=N\OC(Cl)CN -> C=C=NOC(Cl)CN.O | 90 ± 1 | 40 ± 1
C/C(O)=N\OC(Cl)CN -> C.NCC(Cl)ON=C=O | 91 ± 1 | 25 ± 1
CC[C@@](O)(C=N)[C@@H](C)Cl -> CC[C@](Cl)(C=N)[C@H](C)O | 52 ± 1 | 3 ± 1
CC[C@@](O)(C=N)[C@@H](C)Cl -> C=CC(O)(C=N)CC.Cl | 57 ± 1 | 23 ± 1
CC[C@@](O)(C=N)[C@@H](C)Cl -> C=CCl.CC/C(O)=C/N | 57 ± 1 | 30 ± 1
CC[C@@](O)(C=N)[C@@H](C)Cl -> C=C.CC(Cl)/C(O)=C/N | 58 ± 1 | 29 ± 1
CC[C@@](O)(C=N)[C@@H](C)Cl -> CCC(=C=N)C(C)Cl.O | 83 ± 1 | 23 ± 1
CC[C@@](O)(C=N)[C@@H](C)Cl -> CC[C@@]1(O)[C@H](N)C[C@H]1Cl | 97 ± 1 | 7 ± 1
C=N[C@@H](C)[C@@](C)(O)OC -> C=NC(C)C(C)=O.CO | 46 ± 1 | 14 ± 1
C=N[C@@H](C)[C@@](C)(O)OC -> C/C=N/C.C=C(O)OC | 68 ± 1 | 23 ± 1
C=N[C@@H](C)[C@@](C)(O)OC -> C=N/C(C)=C(\C)OC.O | 70 ± 1 | 23 ± 1
C=N[C@@H](C)[C@@](C)(O)OC -> C=N/C(C)=C(/C)O.CO | 74 ± 1 | 15 ± 1
O[C@@H]1CCCN1[C@H]1CO1 -> O=CCCCNC1CO1 | 37 ± 1 | 5 ± 1
O[C@@H]1CCCN1[C@H]1CO1 -> O=CCN1CCCC1O | 39 ± 1 | -19 ± 1
O[C@@H]1CCCN1[C@H]1CO1 -> C1=CN(C2CO2)CC1.O | 53 ± 1 | 15 ± 1
O[C@@H]1CCCN1[C@H]1CO1 -> CC(=O)N1CCCC1O | 61 ± 2 | -48 ± 1
O[C@@H]1CCCN1[C@H]1CO1 -> CCCN(C=O)C1CO1 | 80 ± 1 | -7 ± 1